Substitution at carbon: 7 computed examples (gas phase, no zero-point energy; relative to separate molecules; closed-shell steps only; machine-learned potential)

barrier in kJ/mol
C=[N+]=[N-].CC(=C=O)CF → C=N/N=C(\C)CF.[C-]#[O+]: 126 ± 3
N=Cc1ccco1.[CH2-][S+](C)C → CSC.[CH2-]/[NH+]=C/c1ccco1: 132 ± 3
C=[N+]=[N-].CC(C)CC=C=O → C=N/N=C\CC(C)C.[C-]#[O+]: 133 ± 3
O=C=CCC1CCC1.[N-]=[N+]=N → N=N/N=C\CC1CCC1.[C-]#[O+]: 177 ± 3
CC=C=O.[N-]=[N+]=N → C/C=N\N=N.[C-]#[O+]: 179 ± 2
CC(=O)OCC=C=O.CN(C)C → CC(=O)[O-].C[N+](C)(C)CC=C=O: 208 ± 4
CC(=C=O)[N+](=O)[O-].CS → CO[N+](=O)C(C)=C=O.[SH-]: 281 ± 9